Calculated reactions, lowest barriers found (electronic energies, gas phase; reactants and products apart; closed-shell steps only; machine-learned potential)

Reactant: C[BH2-]/[NH+]=C/CC(=O)O
Product: CBNCCC(=O)O
Barrier: 1.14 ± 0.02 eV
Reaction energy: -1.58 ± 0.02 eV

Reactant: C[BH2-]/[NH+]=C/CC(=O)O
Product: C[BH-]1[NH2+]C1CC(=O)O
Barrier: 2.37 ± 0.03 eV
Reaction energy: -0.41 ± 0.02 eV

Reactant: C[BH2-]/[NH+]=C/CC(=O)O
Product: CBNC1CC1(O)O
Barrier: 2.45 ± 0.02 eV
Reaction energy: 0.12 ± 0.02 eV

Reactant: C[BH2-]/[NH+]=C/CC(=O)O
Product: C[BH2-]N/C=C\C#[O+].O
Barrier: 3.15 ± 0.02 eV
Reaction energy: 1.49 ± 0.02 eV

Reactant: CC[C@H](CF)[C@H]1CC1=N
Product: C=CC(CC)CF.[C-]#[NH+]
Barrier: 1.82 ± 0.03 eV
Reaction energy: 0.40 ± 0.03 eV

Reactant: CC[C@H](CF)[C@H]1CC1=N
Product: CCC(CF)CCC#N
Barrier: 3.31 ± 0.03 eV
Reaction energy: -1.63 ± 0.03 eV

Reactant: C[C@@H](CC=S)[C@H](C)N
Product: C=CC(C)N.C=CS
Barrier: 2.27 ± 0.02 eV
Reaction energy: 1.19 ± 0.02 eV

Reactant: C[C@@H](CC=S)[C@H](C)N
Product: C=C(CCS)C(C)N
Barrier: 2.35 ± 0.02 eV
Reaction energy: 0.08 ± 0.02 eV

Reactant: C[C@@H](CC=S)[C@H](C)N
Product: CC1C[CH-][SH+]NC1C
Barrier: 2.71 ± 0.09 eV
Reaction energy: 1.86 ± 0.03 eV

Reactant: C[C@@H](CC=S)[C@H](C)N
Product: C[C@H](N)[C@@H]1C[C@H](S)C1
Barrier: 3.16 ± 0.02 eV
Reaction energy: 0.19 ± 0.02 eV

Reactant: C[C@@H](CC=S)[C@H](C)N
Product: C/C=C(/C)CC=S.N
Barrier: 3.23 ± 0.03 eV
Reaction energy: 0.63 ± 0.02 eV

Reactant: C[C@@H](CC=S)[C@H](C)N
Product: C=CC(C)CC=S.N
Barrier: 3.24 ± 0.02 eV
Reaction energy: 0.75 ± 0.02 eV

Reactant: C[C@@H](CC=S)[C@H](C)N
Product: CC=N.CCCC=S
Barrier: 4.43 ± 0.02 eV
Reaction energy: 0.84 ± 0.02 eV

Reactant: CCOC(=S)S.OCC#CC=S
Product: CCOC(=S)S/C(C=S)=C/CO
Barrier: 0.93 ± 0.04 eV
Reaction energy: -1.64 ± 0.04 eV

Reactant: CCOC(=S)S.OCC#CC=S
Product: CCOC(=S)SC(=C=CS)CO
Barrier: 1.00 ± 0.04 eV
Reaction energy: -1.00 ± 0.04 eV

Reactant: CCOC(=S)S.OCC#CC=S
Product: CCOC(=S)SSC=C=CCO
Barrier: 1.52 ± 0.04 eV
Reaction energy: -0.92 ± 0.04 eV

Reactant: CN[C@](C)(OC)[C@@H](C)OC
Product: C/N=C(\C)C(C)OC.CO
Barrier: 2.13 ± 0.03 eV
Reaction energy: 0.39 ± 0.03 eV

Reactant: CN[C@](C)(OC)[C@@H](C)OC
Product: CNC.COC(C)C(C)=O
Barrier: 2.80 ± 0.03 eV
Reaction energy: 0.08 ± 0.03 eV

Reactant: CN[C@](C)(OC)[C@@H](C)OC
Product: C=CC(C)(NC)OC.CO
Barrier: 2.98 ± 0.03 eV
Reaction energy: 0.77 ± 0.03 eV

Reactant: CN[C@](C)(OC)[C@@H](C)OC
Product: C=O.CCC(C)(NC)OC
Barrier: 3.76 ± 0.09 eV
Reaction energy: 0.35 ± 0.03 eV

Reactant: CN[C@](C)(OC)[C@@H](C)OC
Product: C.C/N=C(/OC)C(C)OC
Barrier: 4.36 ± 0.03 eV
Reaction energy: 0.16 ± 0.03 eV

Reactant: C[C@](F)(P)[C@H]1NO[C@]1(C)Cl
Product: C=C1ON[C@@H]1[C@@](C)(F)P.Cl
Barrier: 1.89 ± 0.03 eV
Reaction energy: 0.85 ± 0.03 eV

Reactant: C[C@](F)(P)[C@H]1NO[C@]1(C)Cl
Product: C/C(P)=C1\NOC1(C)Cl.F
Barrier: 2.67 ± 0.03 eV
Reaction energy: 0.40 ± 0.03 eV

Reactant: C[C@](F)(P)[C@H]1NO[C@]1(C)Cl
Product: C/C(Cl)=C(\NO)C(C)(F)P
Barrier: 3.97 ± 0.03 eV
Reaction energy: -0.02 ± 0.03 eV